Calculated reactions and barriers (gas phase, electronic energies; products apart; closed-shell steps only; from a machine-learned potential, ±1.8 kJ/mol)

CSC(=[CH2:1])[CH2:2]N>>CS/C([CH3:1])=[CH:2]\N
broken C2–H3; formed C1–H3
Ea = 296 kJ/mol; reaction energy -27 kJ/mol

C=C(C[NH2:1])[S:2][CH3:3]>>C=C(C[NH:1][CH3:3])[SH:2]
broken N1–H4, S2–C3; formed N1–C3, S2–H4
Ea = 307 kJ/mol; reaction energy 22 kJ/mol

CS[C:2](C[NH2:3])=[CH2:1]>>CS[C:2]1([CH3:1])C[NH:3]1
broken N3–H4; formed C1–H4, C2–N3
Ea = 308 kJ/mol; reaction energy 40 kJ/mol

C[S:3][C:2](CN)=[CH2:1]>>C[SH:3].NC[C:2]#[CH:1]
broken C1–H4, C2–S3; formed S3–H4
Ea = 371 kJ/mol; reaction energy 162 kJ/mol